Easiest reactions found, calculated (gas phase, electronic energies; products apart; closed-shell steps only)

Start: C=C1NCC(=O)C1=O
→ CC1=NCC(=O)C1=O: activation energy 67.1 ± 0.6 kcal/mol; reaction energy -7.1 ± 0.6 kcal/mol  ([1,3] hydrogen shift)
→ C=C1NC=C(O)C1=O: activation energy 69.0 ± 0.6 kcal/mol; reaction energy -5.8 ± 0.6 kcal/mol  ([1,3] hydrogen shift)
→ C=NC(=C)C(=O)C=O: activation energy 74.5 ± 2.1 kcal/mol; reaction energy 19.5 ± 0.6 kcal/mol
→ [CH-]=C1[NH2+]CC(=O)C1=O: activation energy 77.1 ± 0.6 kcal/mol; reaction energy 65.4 ± 0.6 kcal/mol  ([1,3] hydrogen shift)
→ C=NC(=C)C=O.[C-]#[O+]: activation energy 82.7 ± 0.6 kcal/mol; reaction energy 16.3 ± 0.6 kcal/mol  (loss of carbon monoxide)
→ C=C=NCC(=O)C=O: activation energy 93.3 ± 0.6 kcal/mol; reaction energy 24.8 ± 0.6 kcal/mol
Start: NCC1CCCCC1
→ C=C1CCCCC1.N: activation energy 74.9 ± 0.6 kcal/mol; reaction energy 12.4 ± 0.6 kcal/mol  (loss of ammonia)
→ C1=CCCCC1.CN: activation energy 87.1 ± 2.1 kcal/mol; reaction energy 24.6 ± 0.6 kcal/mol  (loss of methylamine)
→ C1CCCCC1.C=N: activation energy 105.2 ± 0.6 kcal/mol; reaction energy 22.7 ± 0.6 kcal/mol
→ N=CC1CCCCC1.[H][H]: activation energy 110.2 ± 0.6 kcal/mol; reaction energy 29.2 ± 0.6 kcal/mol  (loss of hydrogen)
→ C1C[C@@H]2CC[C@H]1C2.N: activation energy 112.7 ± 2.1 kcal/mol; reaction energy 6.2 ± 0.6 kcal/mol  (loss of ammonia)
→ CCCC1CCNC1: activation energy 113.4 ± 2.1 kcal/mol; reaction energy 11.0 ± 0.6 kcal/mol
→ NC1CCCCCC1: activation energy 120.7 ± 0.6 kcal/mol; reaction energy 4.4 ± 0.6 kcal/mol